Calculated reaction path (gas phase, electronic energies; machine-learned potential, ±0.5 kcal/mol)

CN1CSCCC1N → CNCSCCC=N

20
reactant, positions in Å
C 1.320 -1.392 -0.600
N 0.420 -0.284 -0.868
C -0.939 -0.688 -1.064
S -1.719 -1.480 0.411
C -0.927 -0.430 1.666
C -0.556 0.932 1.103
C 0.557 0.859 0.056
N 0.627 2.142 -0.614
H 2.346 -1.025 -0.596
H 1.226 -2.124 -1.402
H 1.120 -1.907 0.346
H -1.534 0.176 -1.349
H -1.006 -1.428 -1.860
H -1.640 -0.327 2.481
H -0.042 -0.935 2.056
H -0.224 1.593 1.904
H -1.444 1.392 0.661
H 1.510 0.712 0.570
H 1.314 2.097 -1.355
H -0.262 2.348 -1.054

20
transition state, 52.5 kcal/mol above the reactant
C 1.427 -1.293 -0.817
N 0.452 -0.204 -0.866
C -0.930 -0.626 -1.050
S -1.593 -1.504 0.385
C -1.027 -0.367 1.696
C -0.622 0.993 1.147
C 0.601 0.932 0.250
N 0.895 2.001 -0.616
H 2.416 -0.854 -0.714
H 1.377 -1.865 -1.741
H 1.222 -1.954 0.023
H -1.514 0.268 -1.264
H -1.012 -1.308 -1.894
H -1.849 -0.276 2.403
H -0.184 -0.830 2.211
H -0.374 1.651 1.981
H -1.453 1.455 0.612
H 1.459 0.573 0.837
H 0.719 0.768 -1.475
H 0.135 2.674 -0.615

20
product, 12.7 kcal/mol relative to the reactant
C 1.175 -2.382 -0.989
N 1.040 -0.934 -0.955
C -0.281 -0.462 -1.301
S -1.504 -0.757 0.013
C -0.643 -0.105 1.462
C -0.720 1.411 1.640
C 0.062 2.150 0.597
N -0.367 3.041 -0.205
H 2.213 -2.649 -0.807
H 0.859 -2.822 -1.944
H 0.564 -2.818 -0.202
H -0.227 0.601 -1.524
H -0.720 -0.978 -2.164
H -1.113 -0.601 2.310
H 0.391 -0.441 1.403
H -0.293 1.655 2.618
H -1.759 1.741 1.632
H 1.114 1.877 0.519
H 1.714 -0.499 -1.568
H -1.361 3.203 -0.045

Changing bonds at start, saddle and product (Å; atoms numbered as listed): N2–C7 1.48, 1.60, 3.59; N8–H19 1.01, 1.51, 4.33; N2–H19 2.59, 1.18, 1.01


CC(C)/C(N)=C\O → CC(C)C(=N)CO ([1,3] hydrogen shift)

18
reactant, positions in Å
C -0.213 0.234 -1.850
C 0.473 -0.109 -0.528
C 0.775 -1.605 -0.451
C -0.350 0.328 0.652
N -1.669 -0.183 0.706
C 0.144 1.078 1.640
O 1.452 1.527 1.626
H 0.454 0.023 -2.685
H -0.491 1.287 -1.893
H -1.111 -0.369 -1.998
H 1.412 0.439 -0.477
H 1.322 -1.843 0.460
H 1.377 -1.919 -1.305
H -0.150 -2.180 -0.450
H -2.197 0.041 -0.126
H -2.176 0.156 1.510
H -0.463 1.394 2.481
H 1.759 1.596 2.531

18
transition state, 60.9 kcal/mol above the reactant
C -0.400 0.148 -1.942
C 0.406 0.074 -0.651
C 1.069 -1.299 -0.501
C -0.436 0.339 0.555
N -1.711 0.029 0.709
C -0.063 0.919 1.819
O 1.272 0.826 2.258
H 0.258 0.001 -2.798
H -0.892 1.114 -2.056
H -1.160 -0.634 -1.975
H 1.194 0.828 -0.665
H 1.670 -1.345 0.404
H 1.718 -1.492 -1.356
H 0.312 -2.082 -0.458
H -2.324 0.056 -0.106
H -1.501 0.417 1.928
H -0.407 1.952 1.865
H 1.341 0.045 2.807

18
product, -2.9 kcal/mol relative to the reactant
C -0.452 0.350 -1.894
C 0.300 0.112 -0.589
C 0.991 -1.252 -0.606
C -0.618 0.219 0.615
N -1.768 -0.320 0.722
C -0.109 1.016 1.788
O 1.160 0.547 2.230
H 0.244 0.347 -2.732
H -0.979 1.303 -1.887
H -1.183 -0.439 -2.076
H 1.069 0.878 -0.477
H 1.573 -1.410 0.301
H 1.664 -1.326 -1.460
H 0.252 -2.050 -0.686
H -2.014 -0.820 -0.133
H -0.854 0.992 2.584
H 0.052 2.050 1.483
H 1.018 -0.300 2.658

Changing bonds at start, saddle and product (Å; atoms numbered as listed): N5–H16 1.01, 1.30, 2.45; C6–H16 2.50, 1.53, 1.09